Calculated start, saddle point and product (gas phase, electronic energies; from a machine-learned potential, ±0.5 kcal/mol)

CCN(O)CCP → C/C=N/CCP.O (loss of water)

Reactant (Å):
C 0.7 1.0 2.6
C 0.2 1.3 1.2
N -0.0 0.1 0.4
O 1.3 -0.4 0.2
C -0.5 0.4 -0.9
C -1.1 -0.8 -1.6
P 0.2 -2.2 -1.9
H 0.8 1.9 3.2
H 1.6 0.5 2.6
H -0.1 0.4 3.1
H 0.9 2.0 0.7
H -0.8 1.8 1.3
H 1.3 -1.3 0.5
H 0.2 0.9 -1.5
H -1.4 1.1 -0.7
H -1.9 -1.3 -1.0
H -1.5 -0.5 -2.6
H -0.5 -2.8 -2.9
H 1.1 -1.5 -2.7

Transition state (Å), 59.7 kcal/mol above it:
C 0.4 1.3 2.7
C 0.3 1.2 1.2
N -0.3 0.1 0.7
O 1.7 -0.3 -0.0
C -0.9 0.2 -0.6
C -1.1 -1.1 -1.4
P 0.4 -1.9 -2.0
H 1.0 2.1 3.0
H 0.8 0.3 3.1
H -0.6 1.4 3.1
H 1.4 0.9 0.7
H -0.0 2.1 0.7
H 2.4 -0.9 -0.3
H -0.3 0.9 -1.3
H -1.8 0.7 -0.4
H -1.6 -1.8 -0.7
H -1.8 -0.9 -2.2
H -0.2 -2.7 -3.0
H 0.8 -0.9 -3.0

Product (Å), at -30.1 kcal/mol:
C 0.4 1.0 2.5
C -0.2 1.0 1.2
N -1.1 0.1 0.8
O 2.8 0.2 0.4
C -1.6 0.3 -0.5
C -1.4 -1.0 -1.3
P 0.4 -1.2 -1.8
H 1.5 0.9 2.4
H 0.1 0.1 3.1
H 0.2 1.9 3.1
H 2.2 -0.4 -0.2
H 0.1 1.8 0.5
H 3.7 -0.0 -0.0
H -1.2 1.2 -1.1
H -2.7 0.4 -0.4
H -1.6 -1.9 -0.7
H -2.0 -1.0 -2.2
H 0.3 -2.4 -2.5
H 0.4 -0.4 -2.9

Bond lengths, start to saddle to product (Å; atoms in order): C2–H11 1.10, 1.22, 3.07; N3–O4 1.45, 2.10, 3.90; O4–H11 2.49, 1.47, 0.96


C/C(CO)=N/N → C=C(C)N=N.O (loss of water)

Reactant (Å):
C 1.3 0.6 -1.2
C 0.5 0.0 -0.1
C -0.8 -0.6 -0.5
O -2.0 -0.0 0.2
N 0.9 0.1 1.1
N 0.1 -0.4 2.1
H 0.8 1.4 -1.8
H 1.6 -0.2 -1.9
H 2.2 1.0 -0.8
H -1.0 -0.7 -1.5
H -0.8 -1.7 -0.1
H -2.0 0.9 -0.1
H 0.4 -0.1 3.0
H -0.9 -0.3 1.9

Transition state (Å), 45.9 kcal/mol above it:
C 1.3 0.6 -1.3
C 0.6 -0.1 -0.2
C -0.6 -0.8 -0.4
O -2.0 -0.1 0.5
N 0.9 0.1 1.1
N -0.0 -0.2 1.9
H 0.8 1.6 -1.6
H 1.5 0.0 -2.1
H 2.3 0.9 -0.8
H -1.0 -0.9 -1.4
H -0.7 -1.7 0.2
H -2.1 0.8 0.2
H 0.3 -0.1 2.9
H -1.3 -0.1 1.3

Product (Å), at 11.8 kcal/mol:
C 1.7 0.6 -1.3
C 0.8 -0.1 -0.3
C -0.1 -1.0 -0.7
O -2.9 -0.3 1.3
N 1.0 0.2 1.0
N -0.0 0.3 1.7
H 1.6 1.7 -1.1
H 1.5 0.4 -2.3
H 2.7 0.4 -1.0
H -0.2 -1.3 -1.8
H -0.7 -1.5 0.0
H -3.4 0.3 0.7
H 0.3 0.4 2.7
H -2.0 -0.0 1.3

Bond lengths, start to saddle to product (Å; atoms in order): C3–O4 1.43, 1.89, 3.52; N6–H14 1.01, 1.38, 2.05; O4–H14 2.10, 1.14, 0.97


C/C(Br)=N/COCCO → Br.C=C=NCOCCO (loss of hydrogen bromide)

Reactant (Å):
C 2.7 -0.7 2.1
C 1.8 -1.1 1.1
Br 2.4 -2.7 0.1
N 0.7 -0.5 0.8
C -0.1 -1.0 -0.3
O -1.3 -0.2 -0.4
C -1.0 1.1 -0.9
C -2.3 1.8 -1.0
O -3.1 1.1 -2.0
H 3.7 -0.5 1.7
H 2.4 0.3 2.6
H 2.8 -1.4 2.9
H 0.4 -1.0 -1.2
H -0.5 -2.0 -0.0
H -0.4 1.6 -0.1
H -0.5 1.0 -1.8
H -2.8 1.8 -0.1
H -2.2 2.8 -1.4
H -3.2 0.2 -1.7

Transition state (Å), 42.2 kcal/mol above it:
C 1.8 -0.1 2.5
C 1.0 -0.7 1.5
Br 4.5 -1.4 1.6
N 0.5 -1.3 0.6
C -0.5 -1.5 -0.3
O -1.3 -0.4 -0.5
C -0.7 0.5 -1.5
C -1.5 1.8 -1.4
O -2.9 1.6 -1.7
H 2.0 0.9 2.4
H 1.5 -0.4 3.5
H 2.9 -0.7 2.2
H -0.1 -1.9 -1.2
H -1.1 -2.3 0.1
H 0.3 0.7 -1.2
H -0.8 0.1 -2.5
H -1.4 2.2 -0.4
H -1.1 2.5 -2.1
H -3.3 0.9 -1.1

Product (Å), at 30.5 kcal/mol:
C 1.6 0.2 1.9
C 1.1 -0.7 1.1
Br 4.9 -1.6 1.4
N 0.7 -1.6 0.4
C -0.6 -1.6 -0.4
O -1.3 -0.4 -0.3
C -0.8 0.6 -1.1
C -1.7 1.8 -0.9
O -3.0 1.5 -1.4
H 2.2 1.0 1.5
H 1.3 0.2 3.0
H 3.5 -1.2 1.7
H -0.3 -1.8 -1.4
H -1.2 -2.4 0.1
H 0.2 0.9 -0.8
H -0.8 0.3 -2.1
H -1.7 2.1 0.1
H -1.4 2.6 -1.6
H -3.3 0.7 -0.9

Bond lengths, start to saddle to product (Å; atoms in order): C1–H12 1.09, 1.28, 2.40; C2–Br3 1.96, 3.55, 3.91; Br3–H12 3.05, 1.80, 1.42